Lowest calculated barriers found (gas phase, no zero-point energy; relative to separate molecules; ±0.9 kcal/mol)

**N[C@H]1C[C@H](Br)C1.O=C1[C@H]2CS[C@@H]12**
* O=C(N[C@H]1C[C@H](Br)C1)C1CSC1, ΔE -65 kcal/mol; barrier 26 kcal/mol